Calculated barriers for different R in [R]C1CCC1 (gas phase, no zero-point energy; closed-shell steps only; lowest routes found; from a machine-learned potential)

R = benzyl: c1ccc(CC2CCC2)cc1 → CC/C=C/Cc1ccccc1

barrier, kJ/mol
Fc1ccc(C2CCC2)cc1 → CC/C=C/c1ccc(F)cc1: 295 ± 9
NC1CCC1 → CC/C=C/N: 306 ± 8
[SiH3]C1CCC1 → CC/C=C/[SiH3]: 309 ± 8
BrC1CCC1 → CC/C=C/Br: 329 ± 8
c1ccc(CC2CCC2)cc1 → CC/C=C/Cc1ccccc1: 330 ± 9